Calculated reactions and barriers (gas phase, electronic energies; products apart; machine-learned potential)

reactant: C[C@@H:3](C=[CH2:4])[NH:2]/C=[CH:1]/[C@H]1CO1
product: C/[CH:3]=C/[CH2:4][C@@H:1](C=[NH:2])[C@H]1CO1
bonds: broken N2-C3; formed C1-C4
barrier: 33.3 ± 0.7 kcal/mol
reaction energy: -7.4 ± 0.7 kcal/mol

reactant: C=C[C@H](C)N/C=C/[C@H:1]1[CH2:2][O:3]1
product: C=CC(C)N/C=C/[CH2:1][CH:2]=[O:3]
bonds: broken C1-O3, C2-H4; formed C1-H4
barrier: 43.3 ± 2.1 kcal/mol
reaction energy: -21.2 ± 0.7 kcal/mol

reactant: C=C[C@H:2](C)N/C=[CH:1]/[C@H]1CO1
product: C=C[C-:2](C)/[NH+]=C\[CH2:1]C1CO1
bonds: broken C2-H3; formed C1-H3
barrier: 48.3 ± 0.7 kcal/mol
reaction energy: 22.5 ± 0.7 kcal/mol

reactant: C[C@@H:3](C=[CH2:4])[NH:2]/[CH:1]=C/[C@H]1CO1
product: C(C1CO1)=[C:1]=[NH:2].C/[CH:3]=C/[CH3:4]
bonds: broken C1-H5, N2-C3; formed C4-H5
barrier: 60.8 ± 0.7 kcal/mol
reaction energy: 20.9 ± 0.7 kcal/mol

reactant: C=C[C@H](C)N/C=C/[C@H:1]1[CH2:2][O:3]1
product: C=CC(C)N/C=C/[C:1]([CH3:2])=[O:3]
bonds: broken C1-H4, C2-O3; formed C2-H4
barrier: 63.8 ± 2.1 kcal/mol
reaction energy: -34.6 ± 0.7 kcal/mol

reactant: C=C[C@H](C)[NH:2]/C=[CH:1]/[C@H]1CO1
product: C=C[C@H](C)/[N:2]=C/[CH2:1][C@H]1CO1
bonds: broken N2-H3; formed C1-H3
barrier: 64.6 ± 0.7 kcal/mol
reaction energy: -3.7 ± 0.7 kcal/mol